Calculated reactions (electronic energies, gas phase; relative to separate molecules; closed-shell steps only)

reaction, barrier (kJ/mol)
C[C@@H]1CCC[C@](C)(N)O1 -> CC(=N)CCCC(C)O | 241 ± 3
C[C@@H]1CCC[C@](C)(N)O1 -> C=C(N)CCCC(C)O | 250 ± 3
C[C@@H]1CCC[C@](C)(N)O1 -> C/C(N)=C/CCC(C)O | 287 ± 3
C[C@@H]1CCC[C@](C)(N)O1 -> C=C1CCCC(C)O1.N | 332 ± 3
C[C@@H]1CCC[C@](C)(N)O1 -> C/C=C/CCC(C)(N)O | 352 ± 3
C[C@@H]1CCC[C@](C)(N)O1 -> C/C=C\CCC(C)(N)O | 371 ± 3
CC(C)(F)C=S.PCC1CCC1 -> CC(C)(F)CSPCC1CCC1 | 134 ± 4
CC12CCC=C1C(=O)C2 -> C=C1CCC=C=C(O)C1 | 275 ± 2
CC12CCC=C1C(=O)C2 -> C=C1CCC=CC(=O)C1 | 305 ± 2
CC12CCC=C1C(=O)C2 -> C.O=C1CC2=C1C=CC2 | 333 ± 2
CC12CCC=C1C(=O)C2 -> CC(=O)C1=C(C)CC=C1 | 347 ± 2
CC12CCC=C1C(=O)C2 -> CC12C=C(O)C1=CCC2 | 355 ± 2
CC1=C=C(F)C(N)C(F)=N1 -> Cc1cc(F)c(N)c(F)n1 | 127 ± 3
CC1=C=C(F)C(N)C(F)=N1 -> CC1=C=C(F)C(=[NH2+])C(F)[N-]1 | 129 ± 3
CC1=C=C(F)C(N)C(F)=N1 -> CC#C/C(F)=C/N.N#CF | 183 ± 3
CC1=C=C(F)C(N)C(F)=N1 -> CC1=N[C@@]2(F)C1=C(F)[C@H]2N | 188 ± 3
CC1=C=C(F)C(N)C(F)=N1 -> C/C(C#CF)=N/C(F)=C/N | 227 ± 9
CC1=C=C(F)C(N)C(F)=N1 -> CC1=NC(F)(F)C(N)C#C1 | 244 ± 3